Calculated relative energies of isomers, kJ/mol (electronic energies, gas phase; best shapes found; machine-learned potential)

isomer,energy
CS(=O)(=O)c1cccc([N+]#N)c1,0
C=S(=O)(O)c1cccc([N+]#N)c1,181 ± 4
CS1(=O)=C2C=C([N+]#N)C3C(O1)C23,320 ± 4

---

isomer,energy
N=C(CP)C(F)CN,0
NC[C@@H](F)[C@@]1(N)CP1,14 ± 2
N[C@@]1(CP)NC[C@@H]1F,40 ± 2

---

isomer,energy
CC1(C)CCCC1=S,0
CC1CC(C)(C)C1=S,71 ± 2
CC(C)(C)C1=CCS1,77 ± 2
C=CC(=S)C(C)(C)C,78 ± 2
CC/C=C1/SC1(C)C,95 ± 2
C=C=C(S)C(C)(C)C,139 ± 2
CC(C)(C)[C@@]12C[C@@H]1S2,170 ± 2

---

isomer,energy
[O-][n+]1snc2c1C=NC2F,0
[O-]n1snc2c(F)[nH+]cc1-2,37 ± 3
O=NC1=CN=C(F)/C1=N/S,87 ± 3
[O-]N1[S+]=NC2C1=CN=C2F,170 ± 9
[O-]N1[S+]=NC2(F)C=NC=C12,198 ± 9
ON1SN=C2C1=C=NC2F,288 ± 3

---

isomer,energy
C=NCC[SiH2]O,0
OCN1C[SiH2]C1,198 ± 2
ON1CC[SiH2]C1,233 ± 2
CC[SiH2]CN=O,282 ± 2

---

isomer,energy
C=C/N=C(/O)Br,0
O=C(Br)C1CN1,21 ± 2
OC1=NCC1Br,27 ± 2
C=N/C=C(/O)Br,61 ± 2
O[C@@]1(Br)[C@H]2CN21,159 ± 2
O/C(Br)=[N+]1\[CH-]C1,320 ± 2